Calculated reactions (gas phase, no zero-point energy; relative to separate molecules; closed-shell steps only; from a machine-learned potential)

Reactions of BrC1=NNCC1.CC(O)OP
  BrC1CC[NH+]=N1.CC(O)O[PH-]   barrier 32.6 ± 2.1 kcal/mol  (hydrogen transfer between molecules)

Reactions of CO[C@](CO)(CS)[C@@H](C)Cl
  C=CC(CO)(CS)OC.Cl   barrier 63.7 ± 0.7 kcal/mol  (loss of hydrogen chloride)
  CC(Cl)/C(=C\S)CO.CO   barrier 69.5 ± 0.7 kcal/mol  (loss of methanol)
  C/C(Cl)=C(/CO)CS.CO   barrier 72.6 ± 0.7 kcal/mol  (loss of methanol)
  C=S.CO[C@@H](CO)[C@@H](C)Cl   barrier 81.7 ± 0.7 kcal/mol

Reactions of F[C@H]1N2CO[C@]12P
  C=NC(F)C(=O)P   barrier 14.8 ± 0.5 kcal/mol
  FC1(P)C=NCO1   barrier 19.3 ± 2.1 kcal/mol
  C=O.FC1N=C1P   barrier 50.4 ± 0.5 kcal/mol  (retro-[2+2] cycloaddition)
  OCN1C(=P)C1F   barrier 57.3 ± 0.5 kcal/mol

Reactions of NCN(CBr)SN(N)CCl
  NCN(CBr)SN([NH3+])[CH-]Cl   barrier 65.0 ± 0.7 kcal/mol  ([1,3] hydrogen shift)

Reactions of CC#COC1(Br)CC1
  BrC1=CC1.CC=C=O   barrier 48.2 ± 0.6 kcal/mol
  C=C(Br)CC(C)=C=O   barrier 50.2 ± 0.6 kcal/mol
  C=C(CBr)OC#CC   barrier 51.8 ± 2.1 kcal/mol
  C[C@H]1[C]O[C@]2(Br)C[C@H]12   barrier 62.4 ± 0.6 kcal/mol
  CC1=[C-][O+]=C(Br)CC1   barrier 69.3 ± 2.1 kcal/mol  ([1,4] shift of a group)

Reactions of C=CC(=N)C(C)(C)N=S
  CC(C)=NSCC=C=N   barrier 23.0 ± 2.1 kcal/mol  ([3,3] sigmatropic shift)
  CC1(C)C([NH-])=CC[N+]1=S   barrier 27.2 ± 2.1 kcal/mol  (ring closure (ring of 5))
  C=C=C([NH-])C(C)(C)[NH+]=S   barrier 44.2 ± 2.1 kcal/mol  ([1,4] hydrogen shift)
  CC(C)(N=S)C1=CCN1   barrier 52.9 ± 2.1 kcal/mol  (ring closure (ring of 4))

Reactions of C=C1SCCC1(CC)SN
  C=CC(CC)(SN)C(=C)S   barrier 81.8 ± 2.1 kcal/mol
  C=CC(CC)(SN)C(C)=S   barrier 83.5 ± 2.1 kcal/mol
  NS[C@]12CCC[C@@H]1SCC2   barrier 110.8 ± 0.7 kcal/mol

Reactions of CN(CCl)O/C=C\N
  C=NCCl.NCC=O   barrier 18.6 ± 0.6 kcal/mol

Reactions of C/N=C1/SCN2NN12.CC1(NN)CN1
  C/N=C(/SCN1NN1)N(N)C1(C)CN1   barrier 63.5 ± 1.0 kcal/mol

Reactions of C=C/C=C/NC.CC1=C(F)NO1
  CN[C@H]1C=CC[C@]2(C)ON[C@]12F   barrier 22.6 ± 0.8 kcal/mol  ([4+2] cycloaddition)
  CN/C=C/[C@H](C)[C@]1(C)ON=C1F   barrier 23.8 ± 0.8 kcal/mol  (addition)

Reactions of C/N=C1\SCN(N)C1=S
  C/N=c1\sc[n+](N)[c-]1S   barrier 68.9 ± 0.6 kcal/mol
  CNC1=C([S-])[N+](=N)CS1   barrier 74.7 ± 0.6 kcal/mol  ([1,5] hydrogen shift)

Reactions of C#CC1=CCCC1C
  C=C=C=CCCC=C   barrier 60.2 ± 0.4 kcal/mol
  C.C#CC1=CCC=C1   barrier 79.5 ± 0.3 kcal/mol  (loss of methane)
  C#C[C@]12CCC[C@H]1C2   barrier 80.9 ± 2.0 kcal/mol